Isomers, calculated energies in kJ/mol (gas phase, electronic energies; best shapes found; machine-learned potential, ±3 kJ/mol)

C=C[C@@]1(N)CC[C@@H](O)O1  0
C=CC(N)(O)CCC=O  37
C=CC(=N)CCC(O)O  37